Loss of acetaldehyde: 12 computed examples (gas phase, electronic energies; closed-shell steps only; machine-learned potential)

barrier in kcal/mol
- C[C@H](O)CN[C@@H](C)O → CC(O)CN.CC=O: 41.5 ± 0.6
- C#C[C@@](Cl)(CN)[C@H](C)O → C=C=C(Cl)CN.CC=O: 49.8 ± 0.6
- C=COC1(CC)CC1 → CC=C1CC1.CC=O: 56.0 ± 0.3
- CC(S)OC=N → CC=O.N=CS: 65.0 ± 0.4
- CC/C(=C/N)C(=O)C(C)=O → CC=O.CCC(=C=O)C=N: 68.6 ± 0.7
- O=CCC(O)CCc1ccccc1 → CC=O.O=CCCc1ccccc1: 73.9 ± 0.5
- O=CCC(S)CCCO → CC=O.OCCCC=S: 84.1 ± 0.6
- CC(=O)N1[C@H](C)C[C@@H]1Cl → CC1CC(Cl)=N1.CC=O: 87.5 ± 0.6
- CCN=C=C=CC(C)O → C=C=C=NCC.CC=O: 88.1 ± 0.6
- C=CCC(CC=O)CCC → C=C/C=C/CCC.CC=O: 95.7 ± 0.4
- CC(C)CC(CC=O)C(C)C → CC(C)/C=C/C(C)C.CC=O: 96.5 ± 0.4
- CC(=O)NC(C)CC=O → C/C=N/C(C)=O.CC=O: 98.5 ± 0.7